[R]COP(=O)(OC)OC: computed barriers against R (gas phase, electronic energies; closed-shell steps only; lowest routes found; machine-learned potential, ±0.7 kcal/mol)

R = cyclopropyl: COP(=O)(OC)OCC1CC1 → COP1(O)(OCC2CC2)CO1

R,barrier relative to R = H / kcal/mol,reaction energy / kcal/mol
chloromethyl,-0.2,46.9
H,0.0,48.6
silyl,0.1,48.2
cyclopropyl,0.5,47.2
dihydroxyboryl,2.0,51.0
(R = H: 68.2 kcal/mol)